Calculated reactions, lowest barriers found (gas phase, electronic energies; reactants and products apart; closed-shell steps only; from a machine-learned potential)

N#Cc1ccc(C#N)cc1.c1cc[nH]c1
- N#CC1=C[C@H]2C(C#N)=C[C@@H]1[C@@H]1C=CN[C@@H]12: ΔE = +77 ± 4 kJ/mol, Ea = 167 ± 4 kJ/mol  ([4+2] cycloaddition)
- N#CC1=CC(c2ccc[nH]2)C(C#N)=CC1: ΔE = +23 ± 4 kJ/mol, Ea = 215 ± 4 kJ/mol  (addition)

COC#N.[SiH4]
- CO/C=N/[SiH3]: ΔE = -184 ± 1 kJ/mol, Ea = 168 ± 1 kJ/mol  (addition)
- C#N.CO[SiH3]: ΔE = -162 ± 1 kJ/mol, Ea = 185 ± 1 kJ/mol
- COC(=N)[SiH3]: ΔE = -123 ± 1 kJ/mol, Ea = 251 ± 8 kJ/mol  (addition)
- C.N#CO[SiH3]: ΔE = -180 ± 2 kJ/mol, Ea = 274 ± 1 kJ/mol
- N#COC[SiH3].[H][H]: ΔE = +39 ± 1 kJ/mol, Ea = 347 ± 1 kJ/mol

N#C[SiH3].[SiH4]
- [SiH3]/C=N/[SiH3]: ΔE = -31 ± 1 kJ/mol, Ea = 246 ± 1 kJ/mol  (addition)
- N#C[SiH2][SiH3].[H][H]: ΔE = +16 ± 1 kJ/mol, Ea = 295 ± 1 kJ/mol
- C#N.[SiH3][SiH3]: ΔE = +36 ± 1 kJ/mol, Ea = 305 ± 1 kJ/mol